Computed reactant, transition state and product (gas phase, no zero-point energy; from a machine-learned potential, ±0.7 kcal/mol)

C/N=C1\CN(C)[C@H](C)[C@H]1C → C=N[C-]1C[NH+](C)C(C)C1C ([1,5] hydrogen shift)

Reactant (Å):
C 2.391 -1.880 1.226
N 1.553 -1.779 0.043
C 0.787 -0.775 -0.061
C 0.580 0.380 0.898
N -0.297 1.273 0.162
C -0.977 2.239 0.994
C -1.153 0.435 -0.690
C -2.304 -0.255 0.038
C -0.145 -0.580 -1.239
C 0.618 -0.061 -2.452
H 2.606 -0.922 1.705
H 3.331 -2.356 0.954
H 1.898 -2.526 1.955
H 1.510 0.884 1.168
H 0.131 0.004 1.834
H -1.572 1.779 1.796
H -0.242 2.896 1.459
H -1.637 2.850 0.381
H -1.555 1.064 -1.488
H -2.991 0.463 0.483
H -2.867 -0.870 -0.664
H -1.935 -0.911 0.829
H -0.622 -1.530 -1.482
H 1.401 -0.762 -2.731
H 1.073 0.903 -2.229
H -0.056 0.066 -3.300

Transition state (Å), 68.2 kcal/mol above it:
C 2.655 0.107 0.473
N 1.968 -0.829 -0.260
C 0.839 -1.314 0.193
C 0.247 -0.633 1.411
N 0.046 0.661 0.705
C -0.463 1.789 1.470
C -0.664 0.294 -0.579
C -2.152 0.583 -0.546
C -0.310 -1.218 -0.794
C 0.010 -1.534 -2.239
H 1.244 0.848 0.481
H 3.577 0.446 0.017
H 2.729 0.004 1.559
H 0.906 -0.487 2.261
H -0.706 -1.047 1.740
H -1.445 1.577 1.891
H 0.236 1.996 2.278
H -0.527 2.668 0.829
H -0.181 0.869 -1.372
H -2.378 1.645 -0.463
H -2.593 0.220 -1.474
H -2.636 0.055 0.277
H -1.163 -1.818 -0.461
H 0.200 -2.599 -2.362
H 0.903 -0.994 -2.547
H -0.820 -1.259 -2.892

Product (Å), at 61.4 kcal/mol:
C 3.007 -0.372 0.483
N 2.059 -0.893 -0.242
C 0.842 -1.305 0.227
C 0.320 -0.564 1.392
N -0.021 0.795 0.682
C -0.659 1.840 1.493
C -0.704 0.373 -0.611
C -2.204 0.578 -0.567
C -0.277 -1.124 -0.781
C 0.064 -1.446 -2.222
H 0.922 1.100 0.417
H 3.946 -0.130 0.002
H 2.979 -0.310 1.576
H 1.011 -0.331 2.197
H -0.625 -0.929 1.794
H -1.621 1.483 1.848
H -0.017 2.049 2.345
H -0.797 2.746 0.908
H -0.257 0.977 -1.401
H -2.503 1.623 -0.494
H -2.615 0.176 -1.492
H -2.652 0.021 0.255
H -1.142 -1.723 -0.475
H 0.269 -2.510 -2.325
H 0.957 -0.905 -2.525
H -0.760 -1.190 -2.891

Changing bonds at start, saddle and product (Å; atoms numbered as listed): C1–H11 1.09, 1.59, 2.55; N5–H11 3.95, 1.23, 1.03


C=C(C)COC(C)=O → C=C1COC(C)(O)C1

Reactant (Å):
C 2.119 -2.158 -0.786
C 1.203 -0.982 -0.958
O 0.531 -0.773 -1.933
O 1.244 -0.165 0.116
C 0.408 0.990 0.044
C -0.966 0.762 0.601
C -1.875 1.946 0.470
C -1.341 -0.386 1.162
H 2.977 -2.022 -1.442
H 1.598 -3.058 -1.099
H 2.462 -2.250 0.239
H 0.336 1.321 -0.992
H 0.922 1.755 0.624
H -2.839 1.750 0.933
H -2.039 2.192 -0.581
H -1.440 2.829 0.945
H -2.342 -0.505 1.551
H -0.666 -1.224 1.241

Transition state (Å), 59.7 kcal/mol above it:
C 2.148 -0.560 -0.749
C 0.660 -0.539 -0.541
O -0.082 -0.439 -1.574
O 0.265 -1.471 0.461
C -0.907 -0.954 1.100
C -0.913 0.511 0.702
C -1.863 0.911 -0.256
C 0.387 1.001 0.636
H 2.438 0.266 -1.392
H 2.684 -0.513 0.194
H 2.399 -1.494 -1.251
H -1.801 -1.458 0.731
H -0.815 -1.115 2.173
H -1.878 1.953 -0.553
H -1.146 0.256 -1.141
H -2.827 0.417 -0.250
H 0.572 1.936 0.124
H 1.105 0.711 1.389

Product (Å), at 8.7 kcal/mol:
C 2.294 -0.619 -0.587
C 0.804 -0.419 -0.517
O 0.323 -0.507 -1.839
O 0.254 -1.441 0.301
C -0.987 -1.002 0.851
C -1.060 0.477 0.559
C -2.160 1.226 0.563
C 0.327 0.873 0.151
H 2.744 0.164 -1.192
H 2.720 -0.598 0.413
H 2.502 -1.585 -1.043
H -1.820 -1.548 0.403
H -0.972 -1.206 1.922
H -2.124 2.276 0.311
H -0.612 -0.279 -1.841
H -3.121 0.809 0.830
H 0.368 1.730 -0.514
H 0.944 1.064 1.031

Changing bonds at start, saddle and product (Å; atoms numbered as listed): C7–H15 1.09, 1.31, 3.23; C2–C8 3.37, 1.96, 1.53; O3–H15 4.15, 1.34, 0.96


C=C=NC(=C)[SiH](C)SCC → C=C1CC([SiH](C)SCC)=N1 (ring closure (ring of 4))

Reactant (Å):
C 1.371 2.750 -1.367
C 0.294 2.017 -1.214
N -0.676 1.278 -1.147
C -1.501 1.158 0.011
C -2.248 2.184 0.430
Si -1.562 -0.549 0.779
C -1.998 -1.782 -0.542
S 0.254 -1.045 1.762
C 1.447 -1.070 0.373
C 2.701 -1.805 0.808
H 2.338 2.343 -1.117
H 1.291 3.762 -1.729
H -2.907 2.067 1.278
H -2.228 3.143 -0.073
H -2.561 -0.502 1.862
H -1.273 -1.754 -1.354
H -2.023 -2.792 -0.132
H -2.976 -1.550 -0.963
H 0.991 -1.558 -0.485
H 1.678 -0.042 0.100
H 3.434 -1.804 0.001
H 2.475 -2.837 1.069
H 3.149 -1.326 1.677

Transition state (Å), 35.9 kcal/mol above it:
C 0.949 3.167 -1.025
C -0.049 2.302 -1.064
N -0.450 1.067 -1.264
C -1.283 0.977 -0.186
C -1.702 2.284 0.139
Si -1.551 -0.659 0.691
C -2.022 -1.909 -0.600
S 0.193 -1.192 1.773
C 1.432 -1.180 0.424
C 2.672 -1.932 0.876
H 1.964 2.822 -1.173
H 0.768 4.211 -0.831
H -1.992 2.587 1.139
H -2.128 2.864 -0.669
H -2.596 -0.487 1.717
H -1.265 -1.956 -1.382
H -2.126 -2.897 -0.152
H -2.967 -1.633 -1.067
H 1.003 -1.645 -0.462
H 1.664 -0.145 0.183
H 3.430 -1.904 0.095
H 2.436 -2.972 1.093
H 3.091 -1.483 1.776

Product (Å), at -3.1 kcal/mol:
C 0.396 3.491 -1.621
C -0.216 2.513 -0.964
N -0.450 1.153 -1.355
C -1.042 0.905 -0.208
C -0.890 2.301 0.384
Si -1.638 -0.771 0.372
C -1.811 -1.874 -1.109
S -0.231 -1.472 1.796
C 1.249 -1.582 0.720
C 2.479 -1.814 1.579
H 0.798 3.312 -2.608
H 0.499 4.471 -1.182
H -0.249 2.374 1.260
H -1.816 2.849 0.549
H -2.897 -0.615 1.125
H -0.870 -1.920 -1.658
H -2.096 -2.881 -0.810
H -2.568 -1.479 -1.787
H 1.107 -2.403 0.020
H 1.342 -0.658 0.151
H 3.364 -1.885 0.948
H 2.389 -2.738 2.148
H 2.621 -0.994 2.282

Changing bonds at start, saddle and product (Å; atoms numbered as listed): C2–C5 3.03, 2.04, 1.52